Isomers, calculated energies in kJ/mol (gas phase, electronic energies; best shapes found; ±2 kJ/mol)

C=C1SC=C(C)N1S  0
C=C1SCC2(C)SN12  20
C=C=N/C(C)=C\SS  51
C=CN(S)C(=C)C=S  108
C#CN(S)C(C)C=S  207

C=CSC(=O)C(=N)F  0
O=C1S[C@@H]2C[C@@]1(F)N2  12
O[C@]12S[C@@H]3C[C@@]1(F)N32  182

O=c1oc(Cl)cc(O)c1O  0
O=C1OC(Cl)=CC(O)C1=O  89
O=C=C1OC(Cl)(/C=C/O)O1  349

FP1SC2=CCOC21  0
F/P=C1\OCC=C1S  20
C=CC(=S)C(=O)PF  44
FPC1=[O+]CC=C1[S-]  104
FPC1=C([S-])CC=[O+]1  148